Loss of acetaldehyde: 6 computed examples (gas phase, no zero-point energy; closed-shell steps only; machine-learned potential)

(barrier; kcal/mol)
O=C=NCCO → CC=O.N=C=O: 73.0 ± 0.4
CC(O)C(=O)N=C=S → CC=O.O=C=NC=S: 64.1 ± 0.6
CCC#CCOCC → C=C=CCC.CC=O: 47.8 ± 0.4
C=C=CCCOCC → C=C=CCC.CC=O: 88.9 ± 2.0
C=COCC1CSC/C1=C\C → C=C1CSC/C1=C\C.CC=O: 47.3 ± 0.8
OCCOCS → CC=O.OCS: 77.2 ± 0.4